Loss of acetaldehyde, calculated (gas phase, no zero-point energy; products apart; closed-shell steps only)

(reaction energy, barrier; kcal/mol)
C=COC(Cl)(Cl)[C@H](Cl)[C@H](C)S | CC(S)C(Cl)=C(Cl)Cl.CC=O | +6 ± 1 | 53 ± 1
CC(=O)Cc1cc(C)n[nH]1 | C=C1C=C(C)N=N1.CC=O | +53 ± 1 | 102 ± 2
CO[C@H](C)C#C[C@@H](C)O | C#CC(C)OC.CC=O | +15 ± 1 | 80 ± 1
CC(=O)C(O)=C=CBr | CC=O.O=C=C=CBr | +26 ± 1 | 107 ± 1
CC(O)C(C)(C)/N=N\ON | CC(C)=NNON.CC=O | +22 ± 1 | 51 ± 1
CC(=O)N(CF)C(=S)Cl | CC=O.F/C=N/C(=S)Cl | +29 ± 1 | 74 ± 1
C[C@H]1OCCN1[C@H](C)O | CC1NCCO1.CC=O | +12 ± 1 | 41 ± 1
CC(O)C(=N)C(=N)S | CC=O.N=C=C(N)S | +40 ± 1 | 61 ± 1